Computed reactions and their energies (gas phase, electronic energies; products apart; closed-shell steps only; machine-learned potential)

reaction, reaction energy (kcal/mol)
C[C@H]1O[C@]12CO2>>CC1OCC1=O,-29.7 ± 0.2
C[C@H]1O[C@]12CO2>>CC1COC1=O,-51.6 ± 0.2
C[C@H]1O[C@]12CO2>>C[C@H]1O[C@H]1C=O,-24.1 ± 0.3
C[C@H]1O[C@]12CO2>>C=CC1(O)CO1,-18.4 ± 0.2
C[C@H]1O[C@]12CO2>>CC(=O)C1CO1,-27.9 ± 0.2
C/C(=N\F)C(=C=O)N=O>>C/C(=N\F)C1=NOC1=O,-12.9 ± 0.6
C/C(=N\F)C(=C=O)N=O>>CC1=C(N=O)C(=O)N1F,+16.8 ± 2.1
C/C(=N\F)C(=C=O)N=O>>CC12ON=C1C(=O)N2F,+40.3 ± 0.6
C/C(=N\F)C(=C=O)N=O>>C/C(F)=N\C(=C=O)N=O,-37.5 ± 0.6
C/C(=N\F)C(=C=O)N=O>>C[C@]12C(=O)[C@]1(N=O)N2F,+53.9 ± 0.6
C/C(=N\F)C(=C=O)N=O>>CF.N#CC(=C=O)N=O,-20.5 ± 0.6
C/C(=N\[SiH3])OC(O)(F)Br>>CC(=O)N[SiH3].O=C(F)Br,-8.2 ± 0.6
C/C(=N\[SiH3])OC(O)(F)Br>>CC(=O)N([SiH3])C(O)(F)Br,-12.0 ± 0.6
C[SiH2]ON(C)C(C)(C)N>>CN1O[SiH](C)NC1(C)C.[H][H],+1.6 ± 0.6
C[SiH2]ON(C)C(C)(C)N>>C=NC(C)(C)N.C[SiH2]O,-19.9 ± 0.7
C[SiH2]ON(C)C(C)(C)N>>CO[SiH2]N(C)C(C)(C)N,-36.5 ± 0.7
C[SiH2]ON(C)C(C)(C)N>>C[SiH2]OC(C)(N)N(C)C,-30.0 ± 0.6
C[SiH2]ON(C)C(C)(C)N>>C.C[SiH2]ON(C)C(C)=N,+11.8 ± 0.6